Computed reactions, easiest found (gas phase, no zero-point energy; reactants and products apart; closed-shell steps only; machine-learned potential)

reaction, barrier, reaction energy (kcal/mol)
CC[C@@H]1C[C@]1(C)CN>>C=C(CN)CCCC  76.5 ± 0.6  -4.5 ± 0.6
CC1=CC(C)(O)N1C>>C/N=C(C)/C=C(/C)O  28.6 ± 0.6  -27.0 ± 0.6
CC1=CC(C)(O)N1C>>C/N=C(\C)CC(C)=O  45.5 ± 0.6  -23.2 ± 0.6
CC#CCOS(=O)(=O)O>>CC#CC[OH+]S(=O)(=O)[O-]  37.4 ± 0.6  +13.7 ± 0.6
CC#CCOS(=O)(=O)O>>C=C=C(C)OS(=O)(=O)O  38.1 ± 0.6  +1.2 ± 0.6
CC#CCOS(=O)(=O)O>>C/C=C1\COS(=O)(=O)O1  48.0 ± 0.6  -17.8 ± 0.6
CC#CCOS(=O)(=O)O>>C/C=C1/COS(=O)(=O)O1  54.9 ± 0.6  -18.6 ± 0.6
CC#CCOS(=O)(=O)O>>CC1=CCOS(=O)(=O)O1  56.5 ± 0.6  -25.4 ± 0.6
CC1CNC(F)=C=C1O>>CC1CNC(F)=CC1=O  21.9 ± 0.6  -46.0 ± 0.6
CC1CNC(F)=C=C1O>>C/C=C(\O)C#CF.C=N  58.6 ± 0.7  +47.2 ± 0.6
CC1CNC(F)=C=C1O>>C=CC.N=C(F)C#CO  58.9 ± 0.6  +30.1 ± 0.6
CC1CNC(F)=C=C1O>>CC1CN=C=C=C1O.F  61.0 ± 0.7  +35.9 ± 0.7
CC1CNC(F)=C=C1O>>CC1CN=C(F)C=C1O  76.5 ± 0.7  -39.9 ± 0.6
C=C(C)C(Cl)(C=N)N(C)Cl>>C=NCl.CC(C)=C(Cl)C=N  48.4 ± 0.7  +9.1 ± 0.7
C=C(C)C(Cl)(C=N)N(C)Cl>>C=C1C[C@@H](N)[C@@]1(Cl)N(C)Cl  51.6 ± 0.7  +5.4 ± 0.7
C=C(C)C(Cl)(C=N)N(C)Cl>>C=C(C)/C(Cl)=N/C.Cl.[C-]#[NH+]  54.6 ± 0.7  +3.4 ± 0.7
C=C(C)C(Cl)(C=N)N(C)Cl>>C=NC(Cl)(C=N)C(=C)C.Cl  56.3 ± 2.1  -10.2 ± 0.7
C=C(C)C(Cl)(C=N)N(C)Cl>>C=C(C)N(C)C(Cl)(Cl)C=N  60.3 ± 2.1  -16.6 ± 0.7
C=C(C)C(Cl)(C=N)N(C)Cl>>C[C@@H]1CN=C[C@]1(Cl)N(C)Cl  85.3 ± 0.7  -15.7 ± 0.7
CC[C@@H](S)C(=S)[C@H](Br)C(F)=S>>CC[C@H]1S[C@@](F)(S)[C@@H](Br)C1=S  32.7 ± 0.8  -11.9 ± 0.8
CC[C@@H](S)C(=S)[C@H](Br)C(F)=S>>CC[C@H]1S[C@]1(S)[C@H](Br)C(F)=S  34.5 ± 0.8  -0.5 ± 0.8
CC[C@@H](S)C(=S)[C@H](Br)C(F)=S>>CC[C@H]1S[C@@]1(S)[C@H](Br)C(F)=S  36.9 ± 0.8  -0.3 ± 0.8
CC[C@@H](S)C(=S)[C@H](Br)C(F)=S>>CC/C(S)=C1\S[C@@](F)(S)[C@H]1Br  48.9 ± 0.8  +0.9 ± 0.8
CC[C@@H](S)C(=S)[C@H](Br)C(F)=S>>CC[C@@H](S)[C@@]1(S)SC(F)=C1Br  50.4 ± 0.8  +10.1 ± 0.8
CC[C@@H](S)C(=S)[C@H](Br)C(F)=S>>CCC(S)/C(S)=C(\Br)C(F)=S  51.7 ± 0.8  +0.5 ± 0.8
CC[C@@H](S)C(=S)[C@H](Br)C(F)=S>>CCC(S)C(=S)C(Br)=C=S.F  60.9 ± 0.8  +14.2 ± 0.8
CC[C@@H](S)C(=S)[C@H](Br)C(F)=S>>CCC(S)C(=S)/C(Br)=C(/F)S  64.4 ± 0.8  +4.8 ± 0.8
CC(O)N1C(=O)SN1O.FC1CNC1=S>>C[C@@H](O)N1C(=O)SN1OC(=S)[C@H](F)CN  31.6 ± 1.1  -17.2 ± 1.1
CC(O)N1C(=O)SN1O.FC1CNC1=S>>C[C@@H](O)N1C(=O)SN1O[C@H](F)CNC=S  71.5 ± 2.4  -29.4 ± 1.1
CC(=O)N1C=N1.CC1(S)C=C1>>C/C([O-])=N/C=N\[SH+]C1(C)C=C1  18.6 ± 2.1  -45.2 ± 0.8
CC(=O)N1C=N1.CC1(S)C=C1>>C1=NN1.CC(=O)SC1(C)C=C1  33.4 ± 0.8  -3.2 ± 0.8